Computed reactions and barriers (gas phase, electronic energies; products apart; from a machine-learned potential)

F[C@H:1]1C=N[C@H:2]([Br:3])SC1 → F[C:1]1=CN=[CH:2]SC1.[BrH:3] (loss of hydrogen bromide): broken C1–H4, C2–Br3; formed Br3–H4; Ea = 33.7 ± 0.6 kcal/mol, ΔE = +10.2 ± 0.6 kcal/mol

Br[C@H]1N=C[C@H:2]([F:1])[CH2:3]S1 → BrC1N=C[CH:2]=[CH:3]S1.[FH:1] (loss of hydrogen fluoride): broken F1–C2, C3–H4; formed F1–H4; Ea = 59.5 ± 0.6 kcal/mol, ΔE = +2.0 ± 0.6 kcal/mol

F[C@H]1[CH:1]=N[C@H:2]([Br:3])[S:4][CH2:5]1 → FC1[CH2:1]N=[CH:2][S+:4]([Br:3])[CH-:5]1 (rearrangement): broken C2–Br3, C5–H6; formed C1–H6, Br3–S4; Ea = 65.5 ± 0.6 kcal/mol, ΔE = +23.8 ± 0.6 kcal/mol

Br[C@H:3]1N=C[C@H:2]([F:1])CS1 → Br[C:3]1=NC=[CH:2]CS1.[FH:1] (loss of hydrogen fluoride): broken F1–C2, C3–H4; formed F1–H4; Ea = 68.6 ± 0.6 kcal/mol, ΔE = +1.7 ± 0.6 kcal/mol

F[C@H]1C=N[C@H:1]([Br:2])[S:3][CH2:4]1 → FC(/C=N\[CH:1]=[S:3])[CH2:4][Br:2] (rearrangement): broken C1–Br2, S3–C4; formed Br2–C4; Ea = 71.2 ± 0.6 kcal/mol, ΔE = +10.8 ± 0.6 kcal/mol

F[C@H:1]1C=N[C@H](Br)[S:2][CH2:3]1 → F[C@@:1]1([CH3:3])C=N[C@H](Br)[S:2]1 (rearrangement): broken C1–H4, S2–C3; formed C1–S2, C3–H4; Ea = 91.5 ± 2.1 kcal/mol, ΔE = -6.9 ± 0.6 kcal/mol